Loss of ketene, calculated (electronic energies, gas phase; products apart; from a machine-learned potential)

(barrier, reaction energy; kJ/mol)
C=C(O)CC(O)=C=O | C=C(O)C=O.C=C=O | 184 ± 1 | -4 ± 1
CC(=O)OC#CO | C=C=O.O=C=CO | 194 ± 1 | 25 ± 1
C=C(O)OC(F)C#CC | C=C=O.CC#CC(O)F | 198 ± 3 | 35 ± 3
CC(=O)C(C)C(=S)CO | C/C=C(/S)CO.C=C=O | 227 ± 3 | 138 ± 3